Easiest reactions found, calculated (electronic energies, gas phase; reactants and products apart)

Reactions of C/C=C(\O)[SiH3].C=NC(F)CC

| product | barrier (eV) | reaction energy (eV) |
|---|---|---|
| CC[C@H](F)NC[C@H](C)C(=O)[SiH3] | 0.84 ± 0.03 | -1.17 ± 0.03 |
| CC/C(F)=N/C[C@H](C)[C@@H](O)[SiH3] | 1.51 ± 0.03 | -1.09 ± 0.03 |
| CC/C=N\CC(C)C(=O)[SiH2]F.[H][H] | 1.67 ± 0.04 | -1.71 ± 0.03 |
| C=C[C@](O)([SiH3])N(C)[C@H](F)CC | 1.67 ± 0.03 | -0.44 ± 0.03 |
| C=N[SiH2]/C(O)=C/C.CCCF | 3.50 ± 0.03 | -0.64 ± 0.03 |

---

Reactions of O=CC(S)N(O)C1CC1

| product | barrier (eV) | reaction energy (eV) |
|---|---|---|
| O=CC([S-])[NH+](O)C1CC1 | 1.37 ± 0.03 | 0.37 ± 0.03 |
| O[C@H]1ON(C2CC2)[C@@H]1S | 2.30 ± 0.03 | 0.35 ± 0.03 |
| O.O=C/C(S)=N/C1CC1 | 2.37 ± 0.03 | -1.48 ± 0.03 |
| O=CO.S/C=N/C1CC1 | 2.41 ± 0.03 | -1.59 ± 0.03 |
| O=CC(O)N(S)C1CC1 | 2.80 ± 0.03 | -1.09 ± 0.03 |
| O/C=C(\S)N(O)C1CC1 | 3.02 ± 0.03 | 0.20 ± 0.03 |

---

Reactions of CN(C#CCS)CF

| product | barrier (eV) | reaction energy (eV) |
|---|---|---|
| CN([C]C1CS1)CF | 1.95 ± 0.03 | 0.51 ± 0.02 |
| CN(/C=C1\CS1)CF | 2.63 ± 0.09 | -0.55 ± 0.02 |